[R]CF with silane: calculated barriers against R (gas phase, electronic energies; relative to separate molecules; closed-shell steps only; lowest routes found)

R = isopropyl: CC(C)CF.[SiH4] → CC(C)C.F[SiH3]

barrier, kcal/mol
FCC(F)F.[SiH4] → CC(F)F.F[SiH3]: 68.8 ± 0.4
O=C(O)CCF.[SiH4] → CCC(=O)O.F[SiH3]: 67.6 ± 0.5
FC[SiH3].[SiH4] → C[SiH3].F[SiH3]: 59.1 ± 0.3
NCCF.[SiH4] → CCN.F[SiH3]: 65.2 ± 0.4
FCc1ccncc1.[SiH4] → Cc1ccncc1.F[SiH3]: 61.1 ± 0.6
CC(=O)OCF.[SiH4] → COC(C)=O.F[SiH3]: 59.5 ± 0.5
FCBr.[SiH4] → CBr.F[SiH3]: 69.7 ± 0.3
OCCF.[SiH4] → CCO.F[SiH3]: 63.6 ± 0.3
COCF.[SiH4] → COC.F[SiH3]: 51.1 ± 0.4
CSCF.[SiH4] → CSC.F[SiH3]: 48.7 ± 0.4
CN(C)CF.[SiH4] → CN(C)C.F[SiH3]: 26.4 ± 0.4
CC(C)CF.[SiH4] → CC(C)C.F[SiH3]: 64.9 ± 0.4
C=C(C)CF.[SiH4] → C=C(C)C.F[SiH3]: 58.9 ± 0.5
FCC1CO1.[SiH4] → CC1CO1.F[SiH3]: 61.8 ± 0.4
FCC(F)(F)F.[SiH4] → CC(F)(F)F.F[SiH3]: 70.6 ± 0.5
C[Si](C)(C)CF.[SiH4] → C[Si](C)(C)C.F[SiH3]: 58.2 ± 0.5
CF.[SiH4] → C.F[SiH3]: 66.0 ± 0.2
O=C(O)CF.[SiH4] → CC(=O)O.F[SiH3]: 69.1 ± 0.4
FCc1ccco1.[SiH4] → Cc1ccco1.F[SiH3]: 51.9 ± 0.6
CC(=O)CCF.[SiH4] → CCC(C)=O.F[SiH3]: 66.8 ± 0.5